Lowest calculated barriers found (gas phase, electronic energies; relative to separate molecules; products apart, ions in contact; closed-shell steps only)

reaction, barrier, reaction energy (kcal/mol)
CPC/C(CN)=C(\C)O>>C=C(CPC)C(C)=O.N,28.5 ± 0.6,5.6 ± 0.6
CPC/C(CN)=C(\C)O>>CPCC(CN)C(C)=O,44.1 ± 0.6,-5.7 ± 0.6
CPC/C(CN)=C(\C)O>>CPC[C@]1([C@H](C)O)CN1,88.6 ± 0.6,15.1 ± 0.6
CPC/C(CN)=C(\C)O>>C.CPCC(=C=O)CN,97.3 ± 0.7,20.5 ± 0.7
CPC/C(CN)=C(\C)O>>C=N.CPC/C=C(\C)O,106.3 ± 0.7,26.5 ± 0.6
CPC/C(CN)=C(\C)O>>CPNC/C(C)=C(/C)O,107.1 ± 0.6,-2.1 ± 0.6
CNCOC#CF>>C=NC.O=C=CF,14.4 ± 0.5,-17.7 ± 0.5
CNCOC#CF>>C=NC.OC#CF,35.2 ± 0.5,17.7 ± 0.5
CNCOC#CF>>C=N.CC(F)=C=O,66.0 ± 0.5,-25.7 ± 0.5
CO[N+](=O)[O-].Cl>>CO[N+]([O-])(O)Cl,35.5 ± 0.4,33.0 ± 0.4
CO[N+](=O)[O-].Cl>>CO[N+](=O)O.[Cl-],36.7 ± 0.4,35.5 ± 0.4
C=C/C(C)=N/C1CC1>>C=CC(=C)/N=C/CC,56.7 ± 0.6,-8.1 ± 0.6
C=C/C(C)=N/C1CC1>>C/C=C(/C)N1[C@H]2C[C@H]21,86.8 ± 0.6,35.5 ± 0.6
CC(=O)NC/[O+]=C/CCl>>CC(=O)NC[O+]1CC1Cl,53.2 ± 0.7,22.9 ± 0.6
C=C1CC(=S)OC(=C)C1C>>C=C1C=C(S)OC(=C)C1C,56.7 ± 0.7,2.7 ± 0.7
C=C1CC(=S)OC(=C)C1C>>C=C=C(C)C(=C)CC(=O)S,69.0 ± 0.7,11.8 ± 0.7
C=C1CC(=S)OC(=C)C1C>>C#CC(C)C(=C)CC(O)=S,73.1 ± 0.7,21.9 ± 0.7
C=C1CC(=S)OC(=C)C1C>>C[C@H]1[C@]23CC[C@@]12OC(=S)C3,79.1 ± 2.1,22.5 ± 0.7
C=C1CC(=S)OC(=C)C1C>>C=C1OC(=S)C[C@H]2C[C@@]12C,103.8 ± 2.1,2.6 ± 0.7
NC1CC(=O)C1=C=O>>C=CN.O=C=C=C=O,33.5 ± 0.6,10.6 ± 0.6
NC1CC(=O)C1=C=O>>NC(C=C=O)C=C=O,76.4 ± 0.6,8.2 ± 0.6
CCC1(O)N=N1.CCSN[SiH3]>>CCSNC1(CC)N=N1.O[SiH3],70.8 ± 0.8,-11.5 ± 0.8